Easiest reactions found, calculated (electronic energies, gas phase; products apart)

COC(=O)CC(N)(C#N)Oc1ccccc1

| product | barrier (kcal/mol) | reaction energy (kcal/mol) |
|---|---|---|
| COC(=O)CC(=N)C#N.O=C1C=CC=CC1 | 47 ± 1 | 32 ± 1 |
| COC(=O)[C@@H]1C(=N)[C@]1(N)Oc1ccccc1 | 99 ± 2 | 37 ± 1 |